Lowest calculated barriers found (gas phase, electronic energies; reactants and products apart; closed-shell steps only; machine-learned potential)

Reactant: CC/C=C(/Cl)Br.CCOPO
Product: CCCC(Cl)(Br)P(O)OCC
Barrier: 1.66 ± 0.03 eV
Reaction energy: -1.23 ± 0.03 eV

Reactant: CC/C=C(/Cl)Br.CCOPO
Product: CCOP(O)[C@@H](CC)[C@@H](Cl)Br
Barrier: 1.70 ± 0.03 eV
Reaction energy: -1.19 ± 0.03 eV

Reactant: CC/C=C(/Cl)Br.CCOPO
Product: CCCC(Cl)(Br)OPOCC
Barrier: 2.45 ± 0.04 eV
Reaction energy: -0.58 ± 0.03 eV

Reactant: CC/C=C(/Cl)Br.CCOPO
Product: CC[C@@H](CCOPO)[C@H](Cl)Br
Barrier: 4.10 ± 0.03 eV
Reaction energy: -1.17 ± 0.03 eV


Reactant: CC(=O)CCC(=O)F.CNC
Product: CC(=O)CCC(=O)N(C)C.F
Barrier: 0.71 ± 0.03 eV
Reaction energy: -0.52 ± 0.03 eV

Reactant: CC(=O)CCC(=O)F.CNC
Product: CNCC(O)(F)CCC(C)=O
Barrier: 4.62 ± 0.03 eV
Reaction energy: -0.37 ± 0.03 eV


Reactant: B.CC(=O)NCC(=O)F
Product: BF.CC(=O)NCC=O
Barrier: 0.52 ± 0.03 eV
Reaction energy: -1.58 ± 0.03 eV

Reactant: B.CC(=O)NCC(=O)F
Product: BF.CNC(C)=O.[C-]#[O+]
Barrier: 1.61 ± 0.03 eV
Reaction energy: -1.51 ± 0.03 eV


Reactant: NC[C@]12CC[C@H]1CC2
Product: C1C[C@H]2CC[C@@H]12.C=N
Barrier: 4.56 ± 0.02 eV
Reaction energy: 1.10 ± 0.02 eV


Reactant: C[C@@H]1C(=O)C(=S)[C@H]1O[SiH3]
Product: CC1C([O-])=C2[SH+][SiH2]OC21
Barrier: 1.25 ± 0.03 eV
Reaction energy: 0.40 ± 0.03 eV

Reactant: C[C@@H]1C(=O)C(=S)[C@H]1O[SiH3]
Product: C/C=C/O[SiH3].O=C=C=S
Barrier: 1.96 ± 0.03 eV
Reaction energy: 1.95 ± 0.09 eV

Reactant: C[C@@H]1C(=O)C(=S)[C@H]1O[SiH3]
Product: CC1C(=O)C(S)=C1O[SiH3]
Barrier: 1.98 ± 0.03 eV
Reaction energy: -0.44 ± 0.03 eV

Reactant: C[C@@H]1C(=O)C(=S)[C@H]1O[SiH3]
Product: C=CC(O[SiH3])C(=S)C=O
Barrier: 2.50 ± 0.03 eV
Reaction energy: 0.14 ± 0.03 eV

Reactant: C[C@@H]1C(=O)C(=S)[C@H]1O[SiH3]
Product: CC1=CC(=S)C1=O.O[SiH3]
Barrier: 2.51 ± 0.03 eV
Reaction energy: 0.24 ± 0.03 eV


Reactant: C=CCCC(=O)F.CC(=O)O
Product: C=CCCC(O)(F)OC(C)=O
Barrier: 0.56 ± 0.03 eV
Reaction energy: -0.16 ± 0.03 eV